Calculated barriers (gas phase, no zero-point energy; machine-learned potential, ±0.8 kcal/mol)

reactant: C(=[N+]=[N:1][BH3-:2])Oc1ccccc1
product: C(=N/[NH:1][BH2:2])/Oc1ccccc1
bonds: broken B2–H3; formed N1–H3
barrier: 5.4 kcal/mol

reactant: [BH3-][N:1]=[N+]=COc1cccc[cH:2]1
product: [BH3-][N:1]1N=C[O+]=C2C=CC=C[CH:2]21
bonds: formed N1–C2
barrier: 12.5 kcal/mol

reactant: [BH3-][N:1]=[N+]=COc1cccc[cH:2]1
product: [BH3-][NH+:1]1N=COc2cccc[c:2]21
bonds: broken C2–H3; formed N1–C2, N1–H3
barrier: 37.3 kcal/mol